Addition, calculated (gas phase, no zero-point energy; relative to separate molecules)

(barrier, reaction energy; kcal/mol)
- C=[O+][O-].c1ccncc1 → OOCc1ccncc1: 15 ± 1, -53 ± 1
- CC(N)C=O.CC(O)NC=S → C/C(N)=C/O[C@H](S)N[C@H](C)O: 24 ± 1, 4 ± 1
- C#[N+][O-].FC(F)(F)c1ccccn1 → O=[N+]=CC1C=C[N-]C(C(F)(F)F)=C1: 26 ± 1, 26 ± 2
- C#CC1C=C1.C=NC1CC1=C → C=NC1C=C1CC(=C)C1C=C1: 40 ± 1, -29 ± 1
- Br.CC(=O)Oc1ccccn1 → CC(=O)OC1=CC(Br)CC=N1: 42 ± 1, 13 ± 1
- COc1ccccn1.[SiH4] → COC1=NC([SiH3])C=CC1: 44 ± 1, -1 ± 1